COC(=O)CN=C=S with 11 partners: lowest computed barriers found (electronic energies, gas phase; reactants and products apart; closed-shell steps only; from a machine-learned potential, ±0.7 kcal/mol)

barrier and reaction energy in kcal/mol
methanethiol → COC(=O)CNC(=S)SC   33.6   -22.7
methylamine → CNC(O)(CN=C=S)OC   34.9   -2.0
trimethylamine → COC(=O)CNC(=S)CN(C)C   75.4   -23.3
ethanol → CCOC(O)(CN=C=S)OC   37.5   -3.5
phosphaethene → COC(=O)/C=N\C(=S)PC   25.7   -14.4
furan → COC(=O)C/N=C1\S[C@@H]2C=C[C@H]1O2   24.3   +3.5
dimethylborane → COC(=O)C/N=C/SB(C)C   9.3   -31.2
hydrazine → COC(O)(CN=C=S)NN   35.4   -5.4
phosphine → COC(O)(P)CN=C=S   54.3   +2.7
boron trifluoride → COB(F)F.O=C(F)CN=C=S   30.9   +22.4
methanol → COC(O)(CN=C=S)OC   37.4   -3.1